Calculated reactions (gas phase, no zero-point energy; relative to separate molecules; machine-learned potential, ±0.8 kcal/mol)

**CONSC=O.O=C1CC1CF**
  CONSC(=O)CC(C=O)CF   barrier 34.7 kcal/mol
  CONSC(O)OC1=C(CF)C1   barrier 44.7 kcal/mol  (addition)